Lowest calculated barriers found (gas phase, electronic energies; reactants and products apart)

C[C@H]1N[C@H](C=N)[C@@]1(N)O
→ CC(N/C=C/N)C(N)=O: activation energy 39.8 ± 0.6 kcal/mol   reaction energy -24.5 ± 0.6 kcal/mol
→ CC(N/C=C/N)C(=N)O: activation energy 43.1 ± 0.6 kcal/mol   reaction energy -11.5 ± 0.6 kcal/mol
→ CC(NCC=N)C(N)=O: activation energy 47.2 ± 0.6 kcal/mol   reaction energy -25.9 ± 0.6 kcal/mol
→ CCNC(C=N)C(N)=O: activation energy 64.0 ± 0.7 kcal/mol   reaction energy -26.5 ± 0.6 kcal/mol
→ CC(=N)C(N)(O)/C=C\N: activation energy 66.0 ± 2.1 kcal/mol   reaction energy -17.1 ± 0.6 kcal/mol
→ CCNC(C=N)C(=N)O: activation energy 84.8 ± 0.6 kcal/mol   reaction energy -11.2 ± 0.6 kcal/mol

BrC=C=C1CO1.C/C(S)=C/P
→ CC(=S)[C@H](P)[C@H](Br)/C=C1/CO1: activation energy 16.9 ± 0.8 kcal/mol   reaction energy -44.8 ± 0.8 kcal/mol
→ C[C@](S)(C=P)[C@@H](Br)/C=C1/CO1: activation energy 17.6 ± 0.8 kcal/mol   reaction energy -38.2 ± 0.8 kcal/mol
→ CC(=S)C(P)/C(CBr)=C1/CO1: activation energy 20.9 ± 0.8 kcal/mol   reaction energy -44.2 ± 0.8 kcal/mol
→ CC(=S)C(P)/C(CBr)=C1\CO1: activation energy 24.5 ± 0.8 kcal/mol   reaction energy -44.3 ± 0.8 kcal/mol
→ CC(=S)[C@H](P)/C(=C/Br)[C@H]1CO1: activation energy 26.9 ± 0.8 kcal/mol   reaction energy -48.4 ± 0.8 kcal/mol

C[C@H]([C@@H]1CSO1)[C@](O)(F)SF
→ C[C@@H](C(=O)SF)[C@@H]1CSO1.F: activation energy 31.8 ± 0.8 kcal/mol   reaction energy +0.2 ± 0.8 kcal/mol
→ C[C@@H](C(=O)F)[C@@H]1CSO1.FS: activation energy 42.8 ± 0.8 kcal/mol   reaction energy +6.2 ± 0.8 kcal/mol

N=C(CF)OC(=O)F
→ N#CCF.O=C(O)F: activation energy 19.7 ± 0.6 kcal/mol   reaction energy +2.7 ± 0.6 kcal/mol
→ O=C(F)NC(=O)CF: activation energy 23.2 ± 0.6 kcal/mol   reaction energy -19.3 ± 0.6 kcal/mol
→ F.N#CCF.O=C=O: activation energy 33.0 ± 0.6 kcal/mol   reaction energy -7.9 ± 0.6 kcal/mol
→ N=C(F)CF.O=C=O: activation energy 41.8 ± 0.6 kcal/mol   reaction energy -15.1 ± 0.6 kcal/mol
→ N=C=CF.O=C(O)F: activation energy 47.7 ± 0.6 kcal/mol   reaction energy +33.0 ± 0.6 kcal/mol
→ N=C(F)COC(=O)F: activation energy 64.4 ± 0.6 kcal/mol   reaction energy -7.1 ± 0.6 kcal/mol
→ N=C1COC(F)(F)O1: activation energy 82.1 ± 0.6 kcal/mol   reaction energy -6.1 ± 0.6 kcal/mol

C#CC(C)(Cl)OC
→ C#CC(=C)OC.Cl: activation energy 37.7 ± 0.5 kcal/mol   reaction energy +16.4 ± 0.5 kcal/mol
→ C=C=C(C)Cl.C=O: activation energy 51.6 ± 0.5 kcal/mol   reaction energy +11.3 ± 0.5 kcal/mol
→ COC1(C)C=C1Cl: activation energy 52.7 ± 0.5 kcal/mol   reaction energy +18.7 ± 0.5 kcal/mol
→ CC1=C(Cl)CCO1: activation energy 63.1 ± 0.5 kcal/mol   reaction energy -35.3 ± 0.5 kcal/mol
→ C#CC(C)=O.CCl: activation energy 71.3 ± 0.5 kcal/mol   reaction energy +3.2 ± 0.5 kcal/mol
→ C#CC(=C)Cl.CO: activation energy 75.5 ± 0.5 kcal/mol   reaction energy +20.4 ± 0.5 kcal/mol

OC1=NCC1Br
→ C=N/C(O)=C/Br: activation energy 35.0 ± 0.4 kcal/mol   reaction energy +1.6 ± 0.4 kcal/mol
→ Br.O=C1C2CN12: activation energy 45.7 ± 0.5 kcal/mol   reaction energy +40.2 ± 0.5 kcal/mol
→ O=C1NCC1Br: activation energy 49.6 ± 0.4 kcal/mol   reaction energy -14.8 ± 0.4 kcal/mol
→ O=C=NCCBr: activation energy 74.7 ± 0.4 kcal/mol   reaction energy -25.6 ± 0.4 kcal/mol
→ OC1=C(Br)CN1: activation energy 90.0 ± 0.4 kcal/mol   reaction energy +15.3 ± 0.4 kcal/mol

C=C([SiH2]PCC)C(C)S
→ CCP[SiH2][C@]1(C)S[C@H]1C: activation energy 51.3 ± 0.7 kcal/mol   reaction energy -6.0 ± 0.6 kcal/mol
→ CCP1C[C@H]([C@@H](C)S)[SiH2]1: activation energy 64.0 ± 2.1 kcal/mol   reaction energy -5.2 ± 0.6 kcal/mol
→ C[C@H]1C[C@@H]([C@H](C)S)[SiH2]P1: activation energy 89.5 ± 0.6 kcal/mol   reaction energy -15.7 ± 0.6 kcal/mol
→ C.C=P[SiH2]C(=C)C(C)S: activation energy 90.6 ± 2.1 kcal/mol   reaction energy +22.8 ± 0.6 kcal/mol

CN1[C@@H](O)[C@H]1O.C[Si@]12C[C@H]1SS2
→ C[C@H]1SS[Si@@]1(C)N(C)[C@H](O)C=O: activation energy 5.8 ± 0.8 kcal/mol   reaction energy -81.0 ± 0.8 kcal/mol
→ CN1[C@H](O)[C@H](O)[C@H]2C[Si@]1(C)SS2: activation energy 10.4 ± 0.8 kcal/mol   reaction energy -101.3 ± 0.8 kcal/mol
→ C=CSS[Si@]1(C)[C@@H](O)[C@@H](O)N1C: activation energy 21.6 ± 0.9 kcal/mol   reaction energy -62.9 ± 0.8 kcal/mol
→ C/[N+](C=O)=C/S[C@@H]1C[Si@]1(C)[S-].O: activation energy 54.7 ± 0.8 kcal/mol   reaction energy -23.6 ± 0.8 kcal/mol